Loss of formic acid: 5 computed examples (electronic energies, gas phase; products apart; closed-shell steps only; machine-learned potential)

(barrier, reaction energy; kcal/mol)
NC(Cl)(N=S)OCO>>N/C(Cl)=N/S.O=CO  22.4 ± 2.1  -32.0 ± 2.1
CC(Br)(OCO)C(F)=S>>C/C(Br)=C(/F)S.O=CO  46.6 ± 0.6  -3.1 ± 0.6
C=C(F)C(C)(Cl)OCO>>C/C(F)=C(/C)Cl.O=CO  47.6 ± 0.6  -11.7 ± 0.6
C=CC(N=C)OC=O>>C=C=CN=C.O=CO  51.5 ± 0.6  +26.6 ± 0.6
CO[C@@](C)(C(O)O)[C@@H]1CN1>>CO[C@H](C)[C@@H]1CN1.O=CO  93.2 ± 0.7  +4.2 ± 0.7